Loss of water: 10 computed examples (gas phase, no zero-point energy; closed-shell steps only; machine-learned potential)

barrier in kcal/mol
C=C(OCC)C(O)(O)C(=O)Cl>>C=C(OCC)C(=O)C(=O)Cl.O  42.9 ± 0.8
C/C=C(/N)C(C)NO>>C/C=C(/N)C(C)=N.O  59.0 ± 0.6
CC#CC(C)(CO)NO>>CC#C/N=C(\C)CO.O  64.8 ± 0.7
CN1P(O)CCCC1(C)N>>CN1P=CCCC1(C)N.O  65.4 ± 0.7
N=C(O)CC(Cl)Br>>N#CCC(Cl)Br.O  65.9 ± 0.5
CCC(C)(O)C#CCO>>CCC(C)=C=C=CO.O  69.7 ± 0.4
C/N=C1/[C@H]([C@H](C)O)[C@]1(C)F>>C=C[C@H]1/C(=N/C)[C@@]1(C)F.O  74.0 ± 0.7
C[C@H]1NO[C@H](N)[C@H]1O>>CC1C=C(N)ON1.O  79.7 ± 0.6
CCOC(C)C(=O)O>>CC1OCCC1=O.O  80.6 ± 0.3
C=C1C=C(O)C(Br)CC1>>C=C1C=C=C(Br)CC1.O  84.9 ± 0.6